Loss of formic acid: 11 computed examples (electronic energies, gas phase; products apart; closed-shell steps only; ±0.6 kcal/mol)

barrier, reaction energy in kcal/mol
- C/C=C1\CCC1(C)OC=O → C=C1CC/C1=C\C.O=CO: 47, 18
- C/C=C1\CCC1(C)OC=O → C/C=C1\CC=C1C.O=CO: 48, 17
- C=C(F)C(=C=O)OCO → CC(F)=C=C=O.O=CO: 50, -16
- CC(C)(NO)NOC=O → CC1(C)NN1O.O=CO: 53, 5
- CC(C)(NO)NOC=O → CN/C(C)=N/O.O=CO: 57, -26
- CO[SiH2]C(=O)O → C[O+]=[SiH-].O=CO: 63, 42
- OCO[SiH2]C(F)(F)F → FC(F)(F)[SiH3].O=CO: 65, 28
- OCO[SiH3] → O=CO.[SiH4]: 67, 26
- OCO[SiH2]Cc1ccccc1 → O=CO.[SiH3]Cc1ccccc1: 68, 29
- CC(C)=CC(O)O → C=C(C)C.O=CO: 74, 0
- O=C(O)C[SiH2]OCC1CC1 → C=[SiH]OCC1CC1.O=CO: 81, 51